Calculated reactions, lowest barriers found (gas phase, no zero-point energy; products apart)

Reactions of CN1CC1(Cl)C(O)=C=CCl

| product | barrier (kJ/mol) | reaction energy (kJ/mol) | kind |
|---|---|---|---|
| C=NC/C(Cl)=C(O)\C=C\Cl | 132 ± 3 | -136 ± 3 |  |
| C#CC(=O)C1(Cl)CN1C.Cl | 153 ± 3 | 48 ± 3 | loss of hydrogen chloride |
| CN1C/C(=C\Cl)C(O)=C1Cl | 173 ± 3 | -181 ± 3 | [1,3] shift of a group |
| CN1CC1(Cl)C(=O)/C=C\Cl | 211 ± 3 | -87 ± 3 | [1,3] hydrogen shift |
| C/N=C(\CCl)C(O)=C=CCl | 216 ± 9 | -88 ± 3 |  |

Reactions of C=C=CC(=C)C=S

| product | barrier (kJ/mol) | reaction energy (kJ/mol) | kind |
|---|---|---|---|
| C=C1C=C(C=S)C1 | 141 ± 2 | -32 ± 2 | ring closure (ring of 4) |
| C#C/C=C(\C)C=S | 202 ± 2 | -21 ± 2 | [1,5] hydrogen shift |
| C=CC1=C(C=S)C1 | 285 ± 2 | 59 ± 2 |  |